[1,3] shift of a group: 10 computed examples (gas phase, no zero-point energy; closed-shell steps only)

(reaction energy, barrier; kcal/mol)
O=C=C(CCl)CCO>>C=C(CCO)C(=O)Cl  -12.2 ± 0.6  34.5 ± 0.6
NCC=C=O>>C=CC(N)=O  -23.4 ± 0.4  42.1 ± 0.4
C[Si](C)(C)C(=O)C(=O)CO>>C[Si](C)(C)OC(=C=O)CO  -6.6 ± 0.7  43.8 ± 2.1
O=C=C(CBr)C(F)(F)F>>O=C(F)C(CBr)=C(F)F  -3.2 ± 0.6  47.9 ± 0.6
CC(=C=O)C(F)(F)F>>CC(C(=O)F)=C(F)F  -3.4 ± 0.6  49.6 ± 0.6
O=CC(=O)C=O>>O=C=COC=O  -1.9 ± 0.2  52.9 ± 2.0
C#C[SiH]1COC=C1C>>C#C[Si@@H]1C[C@]1(C)C=O  11.9 ± 0.6  58.4 ± 2.1
C=C1CCC(=O)SP1>>C=C1CCC(=S)OP1  11.9 ± 0.6  60.9 ± 0.6
CCCC#CC#N>>C=C=C(C#N)CC  0.5 ± 0.5  80.9 ± 2.1
C[N+](C)(/C=C/CO)CN>>CC(/C=[N+](/C)CN)CO  -12.1 ± 0.6  89.9 ± 0.7